Easiest reactions found, calculated (gas phase, electronic energies; products apart; closed-shell steps only; from a machine-learned potential)

Reactions of COC(=O)[C@H]1[C@H]2[C@H](OC)[C@@H]12

| product | barrier (kcal/mol) | reaction energy (kcal/mol) | kind |
|---|---|---|---|
| CO/C=C\C=C/C(=O)OC | 44 ± 1 | -32 ± 1 |  |
| CO/C=C/C=C\C(=O)OC | 59 ± 2 | -32 ± 1 |  |

Reactions of CC(C)[C@@H]1[C@@H]2[C@H]1[C@H]2[C@@H]1CO1

| product | barrier (kcal/mol) | reaction energy (kcal/mol) | kind |
|---|---|---|---|
| CC(=O)[C@H]1[C@@H]2[C@@H](C(C)C)[C@H]12 | 62 ± 2 | -30 ± 1 |  |

Reactions of CC(=O)[C@@H]1[C@H]2[C@@H](CO)[C@@H]12

| product | barrier (kcal/mol) | reaction energy (kcal/mol) | kind |
|---|---|---|---|
| C=O.CC(=O)C1C=CC1 | 51 ± 1 | +6 ± 1 | loss of formaldehyde |

Reactions of CC(C)(C)[C@@H]1[C@@H]2C[C@@H]21

| product | barrier (kcal/mol) | reaction energy (kcal/mol) | kind |
|---|---|---|---|
| CC1=CC1C(C)(C)C | 73 ± 1 | 0 ± 1 |  |

Reactions of C[Si](C)(C)[C@@H]1[C@@H]2[C@H]1[C@@H]2[C@@H]1CO1

| product | barrier (kcal/mol) | reaction energy (kcal/mol) | kind |
|---|---|---|---|
| C[Si](C)(C)[C@H]1[C@@H]2[C@H](CC=O)[C@@H]21 | 59 ± 2 | -21 ± 1 |  |
| C[Si](C)(C)[C@H]1[C@@H]2/C(=C/CO)[C@@H]21 | 70 ± 1 | -6 ± 1 |  |

Reactions of O=[N+]([O-])[C@@H]1[C@@H]2[C@@H](c3ccc(C(F)(F)F)cc3)[C@@H]21

| product | barrier (kcal/mol) | reaction energy (kcal/mol) | kind |
|---|---|---|---|
| O=[N+]([O-])/C=C/C=C/c1ccc(C(F)(F)F)cc1 | 39 ± 1 | -29 ± 1 |  |
| O=NO[C@@H]1C=C[C@H]1c1ccc(C(F)(F)F)cc1 | 42 ± 1 | -15 ± 1 |  |

Reactions of C=C[C@H]1[C@@H]2[C@H]1[C@H]2[C@@H]1CO1

| product | barrier (kcal/mol) | reaction energy (kcal/mol) | kind |
|---|---|---|---|
| C=C[C@@H]1[C@@H]2[C@@H](C(C)=O)[C@H]12 | 62 ± 2 | -30 ± 1 |  |

Reactions of N#C[C@H]1[C@@H]2[C@H](c3ccc(N)cc3)[C@H]12

| product | barrier (kcal/mol) | reaction energy (kcal/mol) | kind |
|---|---|---|---|
| N#C/C=C/C=C/c1ccc(N)cc1 | 37 ± 1 | -34 ± 1 |  |
| N#CC1=CC(c2ccc(N)cc2)C1 | 66 ± 1 | -18 ± 1 |  |
| N#C[C@H]1[C@@H]2[C@H](C3=CCC(=N)C=C3)[C@H]12 | 81 ± 1 | +27 ± 1 | hydrogen shift |

Reactions of N#Cc1ccc([C@@H]2[C@@H]3[C@H]2[C@H]3[C@@H]2CO2)cc1

| product | barrier (kcal/mol) | reaction energy (kcal/mol) | kind |
|---|---|---|---|
| N#Cc1ccc(/C=C\C=C/C2CO2)cc1 | 65 ± 2 | -27 ± 1 |  |
| CC(=O)[C@H]1[C@@H]2[C@@H](c3ccc(C#N)cc3)[C@H]12 | 66 ± 2 | -27 ± 1 |  |

Reactions of FC(F)(F)C1[C@@H]2C[C@@H]12

| product | barrier (kcal/mol) | reaction energy (kcal/mol) | kind |
|---|---|---|---|
| C=C/C=C\C(F)(F)F | 46 ± 1 | -24 ± 1 |  |
| F[C@@H]1[C@H]2C[C@H]2C1(F)F | 97 ± 1 | -1 ± 1 |  |

Reactions of O=C[C@@H]1[C@@H]2[C@@H](CCl)[C@H]12

| product | barrier (kcal/mol) | reaction energy (kcal/mol) | kind |
|---|---|---|---|
| O/C=C\C1C=C1CCl | 54 ± 1 | +13 ± 1 |  |

Reactions of FC(F)(F)O[C@H]1[C@@H]2[C@H](Cl)[C@@H]12

| product | barrier (kcal/mol) | reaction energy (kcal/mol) | kind |
|---|---|---|---|
| FC(F)(F)O[C@H]1C=C[C@@H]1Cl | 40 ± 1 | -18 ± 1 |  |
| FC(F)(F)OC1=CC(Cl)C1 | 67 ± 1 | -19 ± 1 |  |